Computed reactions, easiest found (gas phase, electronic energies; products apart; closed-shell steps only; machine-learned potential)

Reactant: CC#CO/C=C1\O[SiH2]1
Product: CC#CO[C]C1O[SiH2]1
Barrier: 61.8 ± 0.6 kcal/mol
Reaction energy: 36.2 ± 0.6 kcal/mol

Reactant: CC#CO/C=C1\O[SiH2]1
Product: C=C=C1O[C@@H]1[C@H]1O[SiH2]1
Barrier: 66.2 ± 0.6 kcal/mol
Reaction energy: -0.5 ± 0.6 kcal/mol

---

Reactant: NC[C@@]1(S)C[C@@H](O)O1
Product: NCC(=S)CC(O)O
Barrier: 35.6 ± 0.6 kcal/mol
Reaction energy: -6.6 ± 0.6 kcal/mol

Reactant: NC[C@@]1(S)C[C@@H](O)O1
Product: C=C(S)CN.O=CO
Barrier: 46.7 ± 0.6 kcal/mol
Reaction energy: -0.9 ± 0.6 kcal/mol

Reactant: NC[C@@]1(S)C[C@@H](O)O1
Product: NCC(O)(S)CC=O
Barrier: 48.1 ± 0.6 kcal/mol
Reaction energy: -8.3 ± 0.6 kcal/mol

Reactant: NC[C@@]1(S)C[C@@H](O)O1
Product: NCC(=O)CC(O)S
Barrier: 55.6 ± 0.6 kcal/mol
Reaction energy: -10.6 ± 0.6 kcal/mol

Reactant: NC[C@@]1(S)C[C@@H](O)O1
Product: NCC1(S)C=CO1.O
Barrier: 80.2 ± 0.6 kcal/mol
Reaction energy: 29.8 ± 0.6 kcal/mol

---

Reactant: C1=CN2NC2CCC1
Product: NC1CCC=CC=N1
Barrier: 28.9 ± 2.1 kcal/mol
Reaction energy: -35.7 ± 0.6 kcal/mol

Reactant: C1=CN2NC2CCC1
Product: C1=N[C@@H]2CCC[C@H]1N2
Barrier: 32.8 ± 2.1 kcal/mol
Reaction energy: -45.8 ± 0.6 kcal/mol

Reactant: C1=CN2NC2CCC1
Product: C1=C\N/N=C\CCC/1
Barrier: 38.7 ± 0.6 kcal/mol
Reaction energy: -9.6 ± 0.6 kcal/mol

---

Reactant: C[Si]1(C)NC1Cl
Product: C[Si](C)(Cl)C=N
Barrier: 18.1 ± 0.4 kcal/mol
Reaction energy: -37.8 ± 0.4 kcal/mol

Reactant: C[Si]1(C)NC1Cl
Product: C[Si]1(C)C=N1.Cl
Barrier: 26.8 ± 0.5 kcal/mol
Reaction energy: 20.3 ± 0.4 kcal/mol

Reactant: C[Si]1(C)NC1Cl
Product: C[Si](C)=[NH+][CH-]Cl
Barrier: 43.5 ± 2.0 kcal/mol
Reaction energy: 27.4 ± 0.4 kcal/mol

---

Reactant: C=C1OCCC1N
Product: C[C@@]12N[C@@H]1CCO2
Barrier: 67.2 ± 0.5 kcal/mol
Reaction energy: 9.0 ± 0.5 kcal/mol

Reactant: C=C1OCCC1N
Product: C=CC(N)C(C)=O
Barrier: 69.2 ± 2.1 kcal/mol
Reaction energy: -2.1 ± 0.5 kcal/mol

Reactant: C=C1OCCC1N
Product: C=C1C=CCO1.N
Barrier: 70.1 ± 0.5 kcal/mol
Reaction energy: 11.2 ± 0.5 kcal/mol

Reactant: C=C1OCCC1N
Product: C#CC(N)CCO
Barrier: 85.9 ± 0.5 kcal/mol
Reaction energy: 28.0 ± 0.5 kcal/mol

Reactant: C=C1OCCC1N
Product: C=C(C=N)OCC
Barrier: 101.9 ± 0.5 kcal/mol
Reaction energy: 11.4 ± 0.5 kcal/mol

---

Reactant: C=NC(O)(PCC)SC
Product: C/N=C(\O)SC.CC=P
Barrier: 39.1 ± 0.6 kcal/mol
Reaction energy: 13.2 ± 0.6 kcal/mol

Reactant: C=NC(O)(PCC)SC
Product: C=S.CCP/C(O)=N/C
Barrier: 39.2 ± 0.6 kcal/mol
Reaction energy: 18.1 ± 0.7 kcal/mol

Reactant: C=NC(O)(PCC)SC
Product: C=NC(=O)PCC.CS
Barrier: 43.4 ± 0.6 kcal/mol
Reaction energy: 7.0 ± 0.7 kcal/mol

Reactant: C=NC(O)(PCC)SC
Product: C=N/C(=P/CC)SC.O
Barrier: 54.7 ± 0.6 kcal/mol
Reaction energy: 8.8 ± 0.6 kcal/mol

Reactant: C=NC(O)(PCC)SC
Product: CCP1N(C)C1(O)SC
Barrier: 55.2 ± 0.6 kcal/mol
Reaction energy: -0.7 ± 0.6 kcal/mol

Reactant: C=NC(O)(PCC)SC
Product: C=N/C(=P\CC)SC.O
Barrier: 58.0 ± 0.6 kcal/mol
Reaction energy: 10.7 ± 0.6 kcal/mol